Lowest calculated barriers found (gas phase, no zero-point energy; products apart; closed-shell steps only; machine-learned potential)

Reactions of COO[C@@H]1CCC[C@@H](C(N)=O)C1
→ CO.NC(=O)C1CCCC(=O)C1: Ea = 197 ± 9 kJ/mol   ΔE -213 ± 4 kJ/mol
→ NC(=O)[C@@H]1CCC[C@@H](OCO)C1: Ea = 304 ± 9 kJ/mol   ΔE -245 ± 4 kJ/mol

Reactions of CC[C@@H]1O[C@@H]([SiH3])[C@H](CF)C1=N
→ C=C1C(=N)[C@H](CC)O[C@H]1[SiH3].F: Ea = 259 ± 3 kJ/mol   ΔE 46 ± 3 kJ/mol
→ CC[C@@H]1O[C@@H]([SiH3])C(CF)=C1N: Ea = 302 ± 3 kJ/mol   ΔE 6 ± 3 kJ/mol
→ C/C=C/C(=N)[C@@H](CF)[C@@H](O)[SiH3]: Ea = 305 ± 3 kJ/mol   ΔE 27 ± 3 kJ/mol
→ CC[C@@H]1O[C@@H]([SiH2]F)[C@H](C)C1=N: Ea = 322 ± 3 kJ/mol   ΔE -220 ± 3 kJ/mol
→ CCCO[C@@H]([SiH3])[C@@H](C#N)CF: Ea = 425 ± 3 kJ/mol   ΔE 25 ± 3 kJ/mol